Calculated relative energies of isomers, kcal/mol (gas phase, no zero-point energy; best shapes found; ±0.6 kcal/mol)

| isomer | energy |
|---|---|
| C=C1CC(N)=C(O)C1 | 0 |
| NC1=C(O)C[C@H]2C[C@@H]12 | 7 |
| C[C@]12CC(=O)[C@@]1(N)C2 | 13 |
| C=C(C)CC(N)=C=O | 19 |
| C[C@]12CC(=N)[C@@]1(O)C2 | 24 |
| C=C(C)CC(O)=C=N | 29 |

---

| isomer | energy |
|---|---|
| C/C=C1\C(=N)OC=C1C | 0 |
| C=CC1=C(C)COC1=N | 0 |
| C=Cc1c(C)coc1N | 1 |

---

| isomer | energy |
|---|---|
| C=C(/C=N/C)CF | 0 |
| C=N/C=C(\C)CF | 2 |
| CNC1C/C1=C/F | 30 |

---

| isomer | energy |
|---|---|
| CC1CC(=O)C1(C)C | 0 |
| C[C@H]1[C@H](C=O)C1(C)C | 8 |
| C[C@H]1[C@@H](C=O)C1(C)C | 9 |
| C=CCC(O)=C(C)C | 11 |
| CC1C=C(O)C1(C)C | 15 |

---

| isomer | energy |
|---|---|
| CC(=C=O)C(C)CCl | 0 |
| C[C@H]1C(=O)[C@]1(C)CCl | 16 |
| C[C@H]1C(=O)[C@@]1(C)CCl | 16 |
| C=C=C(O)C(C)CCl | 19 |
| CC1=C(O)C1(C)CCl | 33 |
| C/C([C]O)=C(\C)CCl | 43 |

---

| isomer | energy |
|---|---|
| BN1C=CCC1O | 0 |
| BOC1CC=NC1 | 1 |
| BN(C=O)CC=C | 3 |
| BN(C=C)CC=O | 14 |
| BN1C[C@H]2C[C@@H]1O2 | 26 |
| BCC1CN=CO1 | 33 |

---

| isomer | energy |
|---|---|
| O=C=C1CC[C@H]2CN1[C@H](Cl)P2 | 0 |
| O=CC1=CC=CCN1C(P)Cl | 2 |
| O=C=C1CC=CCN1C(P)Cl | 15 |
| [O-]/C=C1\CC=CC=[N+]1C(P)Cl | 22 |
| C=C[C@H]1C/C(=N/[C@H](P)Cl)C1=O | 23 |
| O=C1[C@H]2[C@@H]1C=CCN2[C@H](P)Cl | 33 |
| O=C1C2=CC[C@H]1CN2[C@@H](P)Cl | 72 |
| O=C1C2=CC[C@H]1CN2[C@H](P)Cl | 72 |
| O=[C-]C1=CC=CC[NH+]1C(P)Cl | 74 |

---

| isomer | energy |
|---|---|
| CC#CCCC(N)=S | 0 |
| CC=C=CCC(N)=S | 2 |
| CC(S)=C=CCC=N | 19 |
| CC1=C=CCC(N)S1 | 21 |
| CC1=[C-]C=CC([NH3+])S1 | 57 |

---

| isomer | energy |
|---|---|
| C/N=C/N(C=N)C(C)(C)C | 0 |
| CN/C=N/C(C)(C)CC=N | 1 |
| C/N=C/NC(C)(C)CC=N | 2 |
| C/N=C/N1C(N)CC1(C)C | 4 |
| C=C(C)CC(N)/N=C\NC | 7 |
| CN[C@H]1N[C@@H]2CC(C)(C)N12 | 30 |

---

| isomer | energy |
|---|---|
| C=C(CC)C(=O)NC | 0 |
| C=C(NC)C(=O)CC | 10 |
| CC[C@]12C[C@@]1(NC)O2 | 71 |